Calculated relative energies of isomers, kcal/mol (electronic energies, gas phase; best shapes found; machine-learned potential, ±0.7 kcal/mol)

isomer,energy
COC(=O)c1ccc(Br)[nH]1,0.0
COC(=O)C1C=CC(Br)=N1,20.9
COC(=O)C1=NC(Br)C=C1,21.0
CO/C(O)=C1\C=CC(Br)=N1,23.2
COC1(Br)C=CC(=C=O)N1,48.6

isomer,energy
C=C(C)c1ccc(N(C)C)[nH]1,0.0
C=C(C)C1C=CC(N(C)C)=N1,9.9
C=C(C)c1ccc([NH+](C)C)[n-]1,27.8